Lowest calculated barriers found (gas phase, electronic energies; relative to the pair in contact; products in contact; machine-learned potential, ±0.8 kcal/mol)

# C=C(C)c1ccncc1.[O-]O

| product | barrier (kcal/mol) | reaction energy (kcal/mol) |
|---|---|---|
| C=C(C)C1=C[CH-]N=CC1OO | 12.5 | 5.7 |
| C=C([CH2-])c1ccncc1.OO | 13.5 | 10.7 |
| CC1(c2ccncc2)CO1.[OH-] | 14.0 | -43.6 |